Loss of ammonia, calculated (gas phase, no zero-point energy; products apart; closed-shell steps only; from a machine-learned potential, ±0.7 kcal/mol)

barrier, reaction energy in kcal/mol
C/C(=C/F)PNC(C)(C)N | CC(C)=NP/C(C)=C\F.N | 52.0 | 12.6
COCP(C)N | C=PCOC.N | 64.4 | 34.3
C/C=C1/CC[C@](C)(N)C[C@@H]1F | C/C=C1/CCC(C)=CC1F.N | 66.9 | 15.3
CC[C@]1(N)CSC[C@@H](C)C1 | CCC1=CC(C)CSC1.N | 71.4 | 15.9
CCC(C)(Br)C(C)(C)N | C=C(C)C(C)(Br)CC.N | 75.4 | 14.4
CCO[C@H](F)O[C@H](C)N | C=COC(F)OCC.N | 75.5 | 22.7